Loss of methanol, calculated (electronic energies, gas phase; products apart; closed-shell steps only)

(reaction energy; eV)
- COC(C)(S)N(C)C → CC(=S)N(C)C.CO: -0.07 ± 0.03
- CO[C@@]1(O)O[C@H]1C → CC1OC1=O.CO: 0.53 ± 0.01
- COC(O)CC(=N)F → CO.N=C(F)CC=O: 0.81 ± 0.02
- CCC(C)(C)C(N)(CF)OC → CCC(C)(C)C(=N)CF.CO: 0.53 ± 0.03
- C/C=N/C(NC)OC → C/C=N/C=N/C.CO: 0.58 ± 0.02
- COC(C)(CNCO)SN → C=C(CNCO)SN.CO: 0.88 ± 0.03
- CO[C@@H](C)C[C@@H](O)[C@@H](C)O → C=CC[C@@H](O)[C@@H](C)O.CO: 0.94 ± 0.02
- COC(C)CCCO → C=CCCCO.CO: 0.89 ± 0.01
- CNCC(C)OC → C=CCNC.CO: 0.89 ± 0.02
- C=C1CC1(OC)OCC → C=C1C=C1OCC.CO: 1.42 ± 0.02
- C=C(OC)C(C)C(C)=O → C=C=C(C)C(C)=O.CO: 1.27 ± 0.02
- CO[C@@H](C)CC[C@@H](N)Cl → C/C=C/CC(N)Cl.CO: 0.75 ± 0.03